Isomers, calculated energies in kcal/mol (gas phase, electronic energies; best shapes found; from a machine-learned potential, ±0.6 kcal/mol)

CC1N=C(Br)C1(N)N < C/C=C(N)/C(Br)=N/N < CC1C(N)=C(Br)N1N
0.0, 2.1, 29.3

---

CC1=NO[Si]2(CS2)C1 < C[N+]#CC[Si]1([O-])CS1 < C=C1C[Si]2(CS2)ON1 < CS[si]1cc(C)no1 < CC1=NO[SiH](C=S)C1 < Cc1c[si](CS)on1
0.0, 8.1, 16.1, 16.4, 22.2, 32.0

---

N=CC(N)=O < N=CC(=N)O < NC([O-])=C=[NH2+] < N=C=C(N)O < N=C(O)[C]N
0.0, 10.3, 31.4, 44.1, 45.2

---

C=C1[C@@H](C)[C@@H](N)O[C@@H]1Cl < CC(C=O)/C(=C\Cl)CN < C=C(CC)C(Cl)OC=N < C=C([C@H](O)Cl)[C@@H](C)C=N
0.0, 9.9, 11.4, 12.9

---

C=C=CC=S < CC#CC=S < C#CC(=C)S < C=C=C=CS < C=CC1=CS1 < SC=C1C=C1
0.0, 0.9, 5.8, 12.1, 17.2, 28.5

---

C#CC1C=C(C)C(=O)N1 < C=C1C2C=C(C)C(=O)N12 < C#CC(/C=C/C)N=C=O < C#CC1=CC(C)=C([O-])[NH2+]1 < C#CC1=[NH+]C([O-])=C(C)C1 < CC1=CC=C=COC1=N
0.0, 13.6, 19.0, 31.8, 32.4, 35.6